Isomers by computed energy, kcal/mol (gas phase, electronic energies; best shapes found; ±0.5 kcal/mol)

| isomer | energy |
|---|---|
| C[SiH2]c1ccc(F)cc1 | 0 |
| C[Si@@H]1[C@@H]2C=C(F)C=C[C@@H]21 | 39 |
| F[C@H]1C=C[C@@]2(C=C1)C[SiH2]2 | 51 |
| C[SiH2]C1=CCC(F)=C=C1 | 74 |

---

| isomer | energy |
|---|---|
| C[SiH2]CC(=O)O | 0 |
| C=C(O)O[SiH2]C | 4 |
| C[SiH2]C=C(O)O | 23 |
| OC1(O)C[SiH2]C1 | 31 |